Computed reactions, easiest found (gas phase, electronic energies; relative to separate molecules; ±0.8 kcal/mol)

C/C(F)=C\SS.CONCC#N
- C=C(F)C(SS)C(=N)CNOC: Ea = 35.8 kcal/mol, energy change -6.3 kcal/mol  (addition)
- CON(CC#N)C(C)(F)CSS: Ea = 42.5 kcal/mol, energy change -27.6 kcal/mol  (addition)
- CONC=C=NC(C)(F)CSS: Ea = 45.4 kcal/mol, energy change 2.5 kcal/mol  (addition)